Easiest reactions found, calculated (gas phase, electronic energies; products apart, ions in contact; closed-shell steps only; machine-learned potential)

**COC/[O+]=C/CBr**

| product | barrier (kcal/mol) | reaction energy (kcal/mol) | kind |
|---|---|---|---|
| C/[O+]=C\CBr.C=O | 59.7 ± 0.5 | 6.6 ± 0.5 | loss of formaldehyde |

* * *

**CC(=C=O)N=C=S**

| product | barrier (kcal/mol) | reaction energy (kcal/mol) | kind |
|---|---|---|---|
| CC12C(=O)N1C2=S | 41.4 ± 0.5 | 31.6 ± 0.5 |  |
| C=C=C=O.N#CS | 60.0 ± 0.5 | 40.8 ± 0.5 |  |
| CC#COSC#N | 61.3 ± 0.5 | 53.5 ± 0.5 | [3,3] sigmatropic shift |
| C=C(C#[O+])/N=C/[S-] | 62.5 ± 0.5 | 44.4 ± 0.5 | [1,4] hydrogen shift |
| C=C(C=O)N=C=S | 67.4 ± 0.5 | -8.4 ± 0.5 | [1,3] hydrogen shift |

* * *

**CC1=C(F)CCCN[SiH2]1**

| product | barrier (kcal/mol) | reaction energy (kcal/mol) | kind |
|---|---|---|---|
| C=CN[SiH2]C(C)C(=C)F | 66.9 ± 0.6 | 15.2 ± 0.6 |  |
| CC1=C=CCCN[SiH2]1.F | 67.6 ± 0.6 | 32.2 ± 0.6 | loss of hydrogen fluoride |
| C/C=C(\F)CCCN=[SiH2] | 77.4 ± 0.6 | 46.4 ± 0.6 |  |
| C/C([SiH3])=C(\F)CCC=N | 86.1 ± 0.6 | 33.5 ± 0.6 |  |
| C=N[SiH2]/C(C)=C(/F)CC | 104.2 ± 0.7 | 19.1 ± 0.6 |  |
| CC1=C(F)CCC[SiH]1N | 115.8 ± 2.1 | -20.4 ± 0.6 |  |